Easiest reactions found, calculated (gas phase, electronic energies; reactants and products apart; ±0.6 kcal/mol)

reactant: CON(C)/C(F)=C(\C)N(C)O
product: C/N=C(\F)C(C)N(C)O.C=O
barrier: 19 kcal/mol
reaction energy: -33 kcal/mol

reactant: C=C=C(CC)C(O)C#CC
product: CCC#CCC(C)=C=CO
barrier: 32 kcal/mol
reaction energy: -1 kcal/mol

reactant: C=C=C(CC)C(O)C#CC
product: C=C.CC#CC(O)C#CC
barrier: 59 kcal/mol
reaction energy: 28 kcal/mol

reactant: C=C=C(CC)C(O)C#CC
product: C#CC.C=C=C(C=O)CC
barrier: 75 kcal/mol
reaction energy: 10 kcal/mol

reactant: C=C=C(CC)C(O)C#CC
product: C=C=C(CC)C1O/C1=C/C
barrier: 76 kcal/mol
reaction energy: 4 kcal/mol

reactant: C=C(Cl)CNC.CP1CC1C#N
product: CN/C=C(\Cl)CC(=N)C1CP1C
barrier: 38 kcal/mol
reaction energy: -15 kcal/mol

reactant: C=C(Cl)CNC.CP1CC1C#N
product: CNCC(C)(Cl)N=C=C1CP1C
barrier: 50 kcal/mol
reaction energy: 8 kcal/mol

reactant: C=C(Cl)CNC.CP1CC1C#N
product: CNCC(Cl)CN=C=C1CP1C
barrier: 55 kcal/mol
reaction energy: 14 kcal/mol